Isomers by computed energy, kcal/mol (electronic energies, gas phase; best shapes found; ±0.6 kcal/mol)

isomer,energy
CCO/C=C(/C)C(=N)Br,0.0
CCOC(Br)C(C)=C=N,8.4
CCO[C@@H](Br)[C@]1(C)C=N1,25.0

isomer,energy
C/N=C(\C)C(C)OC=O,0.0
C=NC(=C)C(C)OCO,26.7
C=C1C(C)OCON1C,49.4

isomer,energy
C=CC1(F)[C@H](C)[C@H]1C,0.0
C=C[C@]1(CC)C[C@@H]1F,4.7
C[C@H]1C(=CCF)[C@@H]1C,10.4
C[C@@H]1[C@@H](C)C12C[C@@H]2F,14.4
CC[C@@H](C)C1=C[C@@H]1F,17.1
CC1=C([C@H](C)F)[C@@H]1C,18.2
C[C@@H](F)[C@@H](C)C1=CC1,21.5
CCC(C)C1=C(F)C1,29.3

isomer,energy
C[C@@H]1C[C@H](O)S[C@@H]1N,0.0
CC(C)C(N)SC=O,1.6
C[C@H](CC=O)[C@@H](N)S,9.7
C[C@H](CC=S)[C@@H](N)O,14.4
C[C@@H](C=N)C[C@H](O)S,15.8

isomer,energy
[SiH3][C@]12N=CC[C@H]1N2,0.0
[SiH3]C1=CNC2CN12,7.8
[SiH3]C1=N[C@@H]2C[C@H]1N2,14.7

isomer,energy
C=C/C(C)=C/C=C/N,0.0
C[C@]12CC[C@H]1C=C2N,16.6
C=C[C@@]1(C)C=C[C@@H]1N,20.4
C[C@H]1[C@H]2C=C(N)[C@]21C,29.3
C=C[C@@]1(C)C[C@@H]2N[C@@H]21,31.5